Calculated start, saddle point and product (electronic energies, gas phase; machine-learned potential, ±0.8 kcal/mol)

CC/C(=C/PCl)OC=C=CN → C#C[C@@H](N)[C@H](PCl)C(=O)CC ([3,3] sigmatropic shift)

22
reactant, positions in Å
C -1.38 -0.96 1.47
C -0.66 0.25 2.05
C 0.43 0.77 1.16
C 0.44 1.98 0.61
P 1.79 2.75 -0.31
Cl 0.94 2.83 -2.21
O 1.49 -0.11 1.04
C 1.59 -0.83 -0.15
C 0.76 -0.78 -1.15
C -0.04 -0.70 -2.19
N -1.11 -1.55 -2.46
H -2.13 -1.32 2.17
H -1.87 -0.71 0.54
H -0.68 -1.77 1.28
H -0.21 -0.02 3.01
H -1.37 1.06 2.24
H -0.41 2.62 0.81
H 2.54 1.58 -0.53
H 2.48 -1.45 -0.11
H 0.15 0.04 -2.96
H -1.44 -2.07 -1.66
H -1.87 -1.11 -2.96

22
transition state, 27.3 kcal/mol above the reactant
C -1.26 -1.17 1.64
C -0.72 0.22 1.94
C 0.39 0.64 1.01
C 0.18 1.47 -0.08
P 1.63 2.36 -0.69
Cl 0.81 3.10 -2.47
O 1.55 0.12 1.20
C 1.86 -1.21 -0.25
C 1.06 -1.03 -1.18
C 0.06 -0.28 -1.75
N -1.19 -0.77 -1.94
H -1.92 -1.51 2.44
H -1.85 -1.17 0.72
H -0.45 -1.89 1.54
H -0.31 0.24 2.95
H -1.53 0.95 1.90
H -0.78 1.97 -0.20
H 2.31 1.29 -1.30
H 2.69 -1.68 0.23
H 0.33 0.54 -2.41
H -1.51 -1.51 -1.34
H -1.89 -0.15 -2.29

22
product, -10.4 kcal/mol relative to the reactant
C -1.76 -0.79 1.96
C -0.96 0.52 1.91
C 0.24 0.39 1.00
C 0.17 0.97 -0.41
P 1.51 2.27 -0.45
Cl 1.16 3.04 -2.34
O 1.25 -0.16 1.38
C 2.45 -1.55 -1.57
C 1.46 -0.87 -1.54
C 0.22 -0.08 -1.54
N -0.91 -1.01 -1.54
H -2.54 -0.72 2.71
H -2.23 -1.01 1.00
H -1.10 -1.62 2.22
H -0.59 0.75 2.90
H -1.60 1.34 1.57
H -0.77 1.52 -0.52
H 2.54 1.39 -0.82
H 3.32 -2.17 -1.60
H 0.19 0.48 -2.47
H -0.83 -1.66 -0.77
H -1.78 -0.50 -1.44

Bond lengths, start to saddle to product (Å; atoms in order): O7–C8 1.39, 1.99, 3.47; C4–C10 3.91, 2.43, 1.55